Isomers by computed energy, kJ/mol (gas phase, no zero-point energy; best shapes found; ±3 kJ/mol)

| isomer | energy |
|---|---|
| CC1(C(=O)C(=N)F)CS1 | 0 |
| C/C(=C/S)C(=O)C(=N)F | 6 |
| CC(C=S)C(=O)C(=N)F | 15 |
| CCC(=S)C(=O)C(=N)F | 17 |
| C=C(CS)C(=O)C(=N)F | 19 |

---

| isomer | energy |
|---|---|
| NN1C2=NOC(=O)[C@@H]2[C@@H]1F | 0 |
| N=NC(F)C(=C=O)/C=N/O | 11 |
| NN1/C(=N/O)C(=C=O)C1F | 22 |
| NN1C2=C(C(=O)ON2)C1F | 59 |
| NN1[C@@H](F)C(=C=O)[C@H]1N=O | 124 |

---

| isomer | energy |
|---|---|
| O=C1CSC=NC1=O | 0 |
| O=C1CO/C1=N\C=S | 124 |
| O=C1N(C=S)C12CO2 | 262 |

---

| isomer | energy |
|---|---|
| C=C1C=CC(Cl)=C1 | 0 |
| ClC1=CC2CC2=C1 | 180 |
| ClC1=CC2=CC2C1 | 245 |
| ClC1=CC2=C(C1)C2 | 256 |